Lowest calculated barriers found (electronic energies, gas phase; products apart; machine-learned potential)

reaction, barrier, reaction energy (kJ/mol)
C=C(C=O)SC(=C)C(C)N>>C=C(S/C(C)=C/[O-])C(C)=[NH2+],156 ± 3,96 ± 9
C=C(C=O)SC(=C)C(C)N>>C=C(S/C(C)=C\[O-])C(C)=[NH2+],170 ± 3,121 ± 9
C=C(C=O)SC(=C)C(C)N>>C=C1S/C(=C(\C)N)CC1O,173 ± 3,-72 ± 3
C=C(C=O)SC(=C)C(C)N>>CC(N)C1=[S+]/C(=C\[O-])CC1,185 ± 3,33 ± 3
C=C(C=O)SC(=C)C(C)N>>C=C1COC/C(=C(/C)N)S1,208 ± 3,-17 ± 3
C=C(C=O)SC(=C)C(C)N>>C=C1S[C@](C)(C=O)N[C@@H]1C,210 ± 3,-77 ± 3
C=C(C=O)SC(=C)C(C)N>>C#CC=O.CC(=S)C(C)N,277 ± 3,155 ± 3